Loss of carbon monoxide, calculated barrier (electronic energies, gas phase; closed-shell steps only)

barrier in kJ/mol
C/C=C/CC(=O)Br | C/C=C/CBr.[C-]#[O+] | 276 ± 3
O=CC1ONC1=S | N=C(S)C=O.[C-]#[O+] | 120 ± 9
CSC(C)(C#N)OC=O | CSC(C)(O)C#N.[C-]#[O+] | 264 ± 3
CCN1CCOCC1=O | CCN1CCOC1.[C-]#[O+] | 450 ± 9
CC(=O)OC1C=CCC=C1 | COC1C=CCC=C1.[C-]#[O+] | 461 ± 2